Easiest reactions found, calculated (electronic energies, gas phase; relative to separate molecules; products apart, ions in contact; closed-shell steps only)

{"reactant": "CCO[C@@H]1CC[C@@H]1N", "reactions_kcal_mol": [{"product": "C=CN.C=COCC", "barrier": 70, "reaction_energy": 16, "error": 2, "type": "retro-[2+2] cycloaddition"}]}

{"reactant": "CC1=CSSC1(C)C", "reactions_kcal_mol": [{"product": "CC1(C)SC1(C)C=S", "barrier": 54, "reaction_energy": 16, "error": 2, "type": "[1,3] shift of a group"}, {"product": "CC(=S)C(C)(C)C=S", "barrier": 77, "reaction_energy": 20, "error": 1}]}

{"reactant": "Br.N=C=NCB(O)O", "reactions_kcal_mol": [{"product": "[Br-].[NH2+]=C=NCB(O)O", "barrier": 2, "reaction_energy": 2, "error": 1, "type": "hydrogen transfer between molecules"}, {"product": "N=C(Br)NCB(O)O", "barrier": 14, "reaction_energy": -23, "error": 1, "type": "addition"}, {"product": "N=C=NC[B-](O)([OH2+])Br", "barrier": 18, "reaction_energy": 5, "error": 1, "type": "addition"}, {"product": "NC1=[NH+]CB(O)O1.[Br-]", "barrier": 55, "reaction_energy": -34, "error": 1}]}

{"reactant": "C#C/C(O)=N/C(C)=O", "reactions_kcal_mol": [{"product": "C#CC(=O)/N=C(/C)O", "barrier": 3, "reaction_energy": -1, "error": 1, "type": "[1,5] hydrogen shift"}, {"product": "C#CC(=O)NC(=C)O", "barrier": 65, "reaction_energy": 8, "error": 1}, {"product": "C#C.CC(=O)N=C=O", "barrier": 86, "reaction_energy": 9, "error": 1, "type": "loss of acetylene"}]}

{"reactant": "C=CC1(Cl)CCC1=C", "reactions_kcal_mol": [{"product": "C=C1CC/C1=C/CCl", "barrier": 46, "reaction_energy": 0, "error": 1, "type": "[1,3] shift of a group"}, {"product": "C=CC1=CCC1=C.Cl", "barrier": 49, "reaction_energy": 17, "error": 1, "type": "loss of hydrogen chloride"}, {"product": "C#CCC/C(Cl)=C/C", "barrier": 59, "reaction_energy": 6, "error": 1}, {"product": "C#CCC/C(Cl)=C\\C", "barrier": 64, "reaction_energy": 7, "error": 1}, {"product": "Cl[C@@]12CC[C@@]13CC[C@H]32", "barrier": 66, "reaction_energy": 13, "error": 1}, {"product": "ClC12CC=C1CCC2", "barrier": 69, "reaction_energy": -6, "error": 1}]}

{"reactant": "C#CCC1=CC(=O)NC1=O.C=CN(C)C", "reactions_kcal_mol": [{"product": "C#CCC1=CC(=O)N(C(C)N(C)C)C1=O", "barrier": 18, "reaction_energy": -21, "error": 1, "type": "addition"}]}

{"reactant": "CC(=O)OCN=C=N", "reactions_kcal_mol": [{"product": "C=NC(=N)OC(C)=O", "barrier": 33, "reaction_energy": 5, "error": 1, "type": "[3,3] sigmatropic shift"}, {"product": "C=NC#N.CC(=O)O", "barrier": 56, "reaction_energy": 13, "error": 1, "type": "loss of acetic acid"}, {"product": "C=C(O)OCN=C=N", "barrier": 76, "reaction_energy": 27, "error": 1, "type": "[1,3] hydrogen shift"}, {"product": "CC(=O)OCNC#N", "barrier": 81, "reaction_energy": -6, "error": 1}]}

{"reactant": "C/C=C/P(F)CC", "reactions_kcal_mol": [{"product": "C=C.CC/C=P\\F", "barrier": 52, "reaction_energy": 29, "error": 1, "type": "loss of ethylene"}, {"product": "C=C.CC/C=P/F", "barrier": 55, "reaction_energy": 30, "error": 1, "type": "loss of ethylene"}, {"product": "CC/P=C/C(C)F", "barrier": 71, "reaction_energy": 27, "error": 1, "type": "[1,3] shift of a group"}, {"product": "CC=C=PCC.F", "barrier": 75, "reaction_energy": 47, "error": 1, "type": "loss of hydrogen fluoride"}, {"product": "C=C/C=P/CC.F", "barrier": 78, "reaction_energy": 39, "error": 1, "type": "loss of hydrogen fluoride"}]}